Retro-[2+2] cycloaddition: 12 computed examples (gas phase, no zero-point energy; products apart; closed-shell steps only; ±0.02 eV)

(reaction energy; eV)
CC(C[SiH3])=C1COC1>>C=C=C(C)C[SiH3].C=O  0.86
O[C@@]1(F)O[C@H]2C[C@H]21>>C1=CC1.O=C(O)F  0.66
CC1N=C(N)S1>>CC=S.N#CN  0.83
CC=C=C=NC1CON1C>>C=O.CC=C=C=N/C=N\C  -1.14
CC1CSC1=O>>C=CC.O=C=S  0.12
Cl[C@@H]1O[C@]2(Cl)CC[C@H]12>>ClC1=CCC1.O=CCl  0.34
CC[C@@]1(F)O[C@H](C)[C@H]1C>>C/C=C/C.CCC(=O)F  0.00
CC=C=C=NC1CON1C>>C=O.CC=C=C=N/C=N/C  -1.11
C/N=C1\OCC1C>>C=CC.CN=C=O  -0.14
CC[C@@]1(F)O[C@H](C)[C@H]1C>>C/C=C(/F)CC.CC=O  0.80
CO[C@@H]1C(=N)S[C@H]1C>>C/C=C/OC.N=C=S  0.47
B[C@@]1(P(C)N)CO[C@H]1COC>>BC(=C)P(C)N.COCC=O  0.18